Isomers by computed energy, kJ/mol (gas phase, no zero-point energy; best shapes found; ±2 kJ/mol)

C=C(F)C(=C)/C=C/C < CC1=C/C(=C(/C)F)C1 < C=C(F)C1=CC(C)C1 < C/C(F)=C1/C[C@H]2C[C@@H]12
0, 22, 26, 63